Computed barriers and reaction energies (gas phase, electronic energies; reactants and products apart; closed-shell steps only; machine-learned potential)

B1C(=[CH2:1])[PH:2]1 → B1C2=[PH:2]1[CH2:1]2 (ring closure (ring of 3)): formed C1–P2; barrier 15 ± 1 kcal/mol; energy change -3 ± 1 kcal/mol

C1(=[CH2:1])[BH:2][PH:3]1 → C1(=[PH:3])[CH2:1][BH:2]1 ([1,3] shift of a group): broken B2–P3; formed C1–B2; barrier 19 ± 1 kcal/mol; energy change 12 ± 1 kcal/mol

C=[C:1]1[BH:2][PH:3]1 → C=[C:1]=[P:3][BH2:2] (rearrangement): broken C1–B2, P3–H4; formed B2–H4; barrier 26 ± 2 kcal/mol; energy change 4 ± 1 kcal/mol

C=[C:1]1[BH:2][PH:3]1 → C=[C:1]=[B:2][PH2:3] (rearrangement): broken C1–P3, B2–H4; formed P3–H4; barrier 30 ± 1 kcal/mol; energy change 7 ± 1 kcal/mol

B1[C:2](=[CH2:1])[PH:3]1 → B([C:2]#[CH:1])[PH2:3] (rearrangement): broken C1–H4, C2–P3; formed P3–H4; barrier 50 ± 1 kcal/mol; energy change -9 ± 1 kcal/mol

* * *

C/C=C(\ON)C([OH:1])=[S:2] → C/C=C(\ON)C(=[O:1])[SH:2] ([1,3] hydrogen shift): broken O1–H3; formed S2–H3; barrier 29 ± 1 kcal/mol; energy change -2 ± 1 kcal/mol

OC(=S)/C(=C/[CH3:1])[O:2][NH2:3] → OC(=S)C(C=[CH2:1])=[O:2].[NH3:3] (loss of ammonia): broken C1–H4, O2–N3; formed N3–H4; barrier 42 ± 2 kcal/mol; energy change -31 ± 1 kcal/mol

C/[CH:1]=[C:2](\ON)C([OH:3])=[S:4] → C[CH2:1][C:2]1(ON)C(=[O:3])[S:4]1 (rearrangement): broken O3–H5; formed C1–H5, C2–S4; barrier 46 ± 1 kcal/mol; energy change 5 ± 1 kcal/mol

* * *

CC1C=C[CH2:1][N:2]1[F:3] → CC1C=C[CH:1]=[N:2]1.[FH:3] (loss of hydrogen fluoride): broken C1–H4, N2–F3; formed F3–H4; barrier 40 ± 1 kcal/mol; energy change -42 ± 1 kcal/mol

C[CH:1]1C=CC[N:2]1[F:3] → C[C:1]1=[N:2]CC=C1.[FH:3] (loss of hydrogen fluoride): broken C1–H4, N2–F3; formed F3–H4; barrier 41 ± 1 kcal/mol; energy change -45 ± 1 kcal/mol

CC1C=C[CH2:1][N:2]1[F:3] → C[C@H]1C=C[C@@H:1]([F:3])[NH:2]1 (rearrangement): broken C1–H4, N2–F3; formed C1–F3, N2–H4; barrier 52 ± 1 kcal/mol; energy change -48 ± 1 kcal/mol

C[CH:1]1[CH:2]=CC[N:3]1[F:4] → C[CH:1]([N:3]1CC=[CH:2]1)[F:4] (rearrangement): broken C1–C2, N3–F4; formed C1–F4, C2–N3; barrier 66 ± 1 kcal/mol; energy change -19 ± 1 kcal/mol

C1=C[CH:2]([CH3:1])[N:3]([F:4])C1 → C1=C[CH:2]=[N:3]C1.[CH3:1][F:4] (loss of fluoromethane): broken C1–C2, N3–F4; formed C1–F4; barrier 78 ± 1 kcal/mol; energy change -26 ± 1 kcal/mol

C[CH:1]1C=[CH:2]C[N:3]1[F:4] → C[C:1]1=C[CH:2]2C[N:3]12.[FH:4] (loss of hydrogen fluoride): broken C1–H5, N3–F4; formed C2–N3, F4–H5; barrier 81 ± 1 kcal/mol; energy change 10 ± 1 kcal/mol

* * *

C[N:1]1C2=CCC2N=[C:3]=C(Br)[O:2]1 → C[N:1]1C2=CCC2N=[C:3]1C(Br)=[O:2] ([1,3] shift of a group): broken N1–O2; formed N1–C3; barrier 5 ± 1 kcal/mol; energy change -75 ± 1 kcal/mol

C[N:1]1C2=CCC2N=C=C(Br)[O:2]1 → C[N-:1]C1=CCC1[N+]#CC(Br)=[O:2] (ring opening): broken N1–O2; barrier 17 ± 1 kcal/mol; energy change -23 ± 2 kcal/mol

C[N:1]1C2=C[CH2:5][CH:4]2N=[C:3]=C(Br)[O:2]1 → C[n:1]1c(C=[CH2:5])[cH:4]n[c:3]1C(Br)=[O:2] (rearrangement): broken N1–O2, C4–C5; formed N1–C3; barrier 36 ± 1 kcal/mol; energy change -126 ± 1 kcal/mol

* * *

CC[C:1]1([Cl:2])C[CH2:3]C(F)=C1Br → CC[C:1]1=C(Br)C(F)=[CH:3]C1.[ClH:2] (loss of hydrogen chloride): broken C1–Cl2, C3–H4; formed Cl2–H4; barrier 35 ± 1 kcal/mol; energy change 16 ± 1 kcal/mol

C[CH2:1][C:2]1([Cl:3])CCC(F)=C1Br → C/[CH:1]=[C:2]1/CCC(F)=C1Br.[ClH:3] (loss of hydrogen chloride): broken C1–H4, C2–Cl3; formed Cl3–H4; barrier 41 ± 1 kcal/mol; energy change 19 ± 1 kcal/mol

CC[C:1]1([Cl:2])C(Br)=C(F)C[CH2:3]1 → CC[C:1]1=[CH:3]CC(F)=C1Br.[ClH:2] (loss of hydrogen chloride): broken C1–Cl2, C3–H4; formed Cl2–H4; barrier 41 ± 1 kcal/mol; energy change 17 ± 1 kcal/mol

F[C:4]1=C(Br)[C:3](Cl)([CH2:2][CH3:1])CC1 → F[CH:4]1CC[C:3](Cl)=C1Br.[CH2:1]=[CH2:2] (loss of ethylene): broken C1–H5, C2–C3; formed C4–H5; barrier 67 ± 1 kcal/mol; energy change 28 ± 1 kcal/mol

C[CH2:1][C:2]1(Cl)C[CH2:3]C(F)=C1Br → C[CH3:1].FC1=[CH:3]C[C:2](Cl)=C1Br (loss of ethane): broken C1–C2, C3–H4; formed C1–H4; barrier 81 ± 1 kcal/mol; energy change 26 ± 1 kcal/mol

* * *

COCC(/C=C\[CH3:1])=[NH:2] → COC/C(=C/C=[CH2:1])[NH2:2] ([1,5] hydrogen shift): broken C1–H3; formed N2–H3; barrier 30 ± 1 kcal/mol; energy change -1 ± 1 kcal/mol

C/C=C\C(=[NH:1])[CH2:2][O:3][CH3:4] → C/C=C\C([NH2:1])=[CH2:2].[O:3]=[CH2:4] (loss of formaldehyde): broken C2–O3, C4–H5; formed N1–H5; barrier 58 ± 1 kcal/mol; energy change 12 ± 1 kcal/mol

C/C=[CH:1]\C(COC)=[NH:2] → CC=[C:1]=C(COC)[NH2:2] ([1,3] hydrogen shift): broken C1–H3; formed N2–H3; barrier 68 ± 1 kcal/mol; energy change 16 ± 1 kcal/mol

COC[C:3](/[CH:2]=C\[CH3:1])=[NH:4] → COC[C@H:3]1[C@H:2](C=[CH2:1])[NH:4]1 (rearrangement): broken C1–H5; formed C2–N4, C3–H5; barrier 76 ± 2 kcal/mol; energy change 19 ± 1 kcal/mol

C/[CH:1]=[CH:2]\C(=N)CO[CH3:3] → C[CH2:1][CH:2]1C(=N)CO[CH2:3]1 (rearrangement): broken C3–H4; formed C1–H4, C2–C3; barrier 100 ± 1 kcal/mol; energy change -17 ± 1 kcal/mol

* * *

C/C(N)=[C:1](\[OH:2])[S:3]CBr → BrC[SH:3].CC(N)=[C:1]=[O:2] (fragmentation): broken C1–S3, O2–H4; formed S3–H4; barrier 56 ± 1 kcal/mol; energy change 28 ± 1 kcal/mol

* * *

CC(C)(C[CH3:1])[NH2:2].CSC(C)=[C:3]=[NH:4] → CS/C(C)=[C:3](/[CH2:1]CC(C)(C)[NH2:2])[NH2:4] (two become one): broken C1–H5, N2–H6; formed C1–C3, N2–H5, H6–N4; barrier 59 ± 1 kcal/mol; energy change -33 ± 1 kcal/mol